Loss of methane, calculated (electronic energies, gas phase; products apart; closed-shell steps only)

(reaction energy, barrier; eV)
CC1=C(C(C)C)CCO1 → C.C=C1OCC/C1=C\C: 0.88 ± 0.02, 3.42 ± 0.02
C[C@H]1S[C@@](C)(O)ON=C1CF → C.CC1SC(=O)ON=C1CF: 0.06 ± 0.03, 3.70 ± 0.03
C[Si](C)(C)CP → C.C[Si](C)=CP: 2.09 ± 0.02, 3.73 ± 0.02
CCPCC(C)C → C.C=PCC(C)C: 0.90 ± 0.02, 3.87 ± 0.09
CC(C)PCC=O → C.C/C=P/CC=O: 0.79 ± 0.02, 3.91 ± 0.09
COCCPC(C)C → C.C/C=P/CCOC: 0.82 ± 0.02, 3.91 ± 0.09